Calculated reaction energies (gas phase, electronic energies; reactants and products apart; closed-shell steps only; machine-learned potential, ±0.8 kcal/mol)

reaction, reaction energy (kcal/mol)
FCc1ccc[nH]1.c1ccoc1 >> FCC1=C[C@@H]2[C@H](N1)[C@H]1C=C[C@@H]2O1  +8.8
FCc1ccc[nH]1.c1ccoc1 >> FC[C@@]12C=C[C@@H](N1)[C@@H]1C=CO[C@@H]12  +8.9
FCc1ccc[nH]1.c1ccoc1 >> FCC1=C[C@@H]([C@@H]2C=COC2)C=N1  +11.6
FCc1ccc[nH]1.c1ccoc1 >> FCC1=NC=C[C@@H]1[C@H]1C=COC1  +10.4
FCc1ccc[nH]1.c1ccoc1 >> FCC1=C[C@@H]([C@H]2C=COC2)C=N1  +11.2
COP(=O)(OC)OCSC >> C=O.COP(=O)(OC)SC  +29.0
COP(=O)(OC)OCSC >> COP1(O)(OC)CSCO1  +27.9
COP(=O)(OC)OCSC >> COP1(O)(OCSC)CO1  +49.9
COP(=O)(OC)OCSC >> CO[PH](=O)OC.CSC=O  +31.5
COP(=O)(OC)OCSC >> CO[PH]1(OC)OCSCO1  +47.1
C=P.c1ccc(Oc2ccc[nH]2)cc1 >> C1=C[C@@H]2CP[C@H]1C=C2Oc1ccc[nH]1  -7.3
C=P.c1ccc(Oc2ccc[nH]2)cc1 >> PCC1C=CN=C1Oc1ccccc1  -16.6
C=P.c1ccc(Oc2ccc[nH]2)cc1 >> CPn1cccc1Oc1ccccc1  -33.1